Isomers, calculated energies in kcal/mol (gas phase, no zero-point energy; best shapes found; from a machine-learned potential)

| isomer | energy |
|---|---|
| CCCC(CC)C(=N)NC | 0.0 |
| CCCC(CC)/C(N)=N/C | 1.4 ± 0.7 |
| CCC/C(CC)=C(/N)NC | 11.8 ± 0.7 |
| CCC/C(CC)=C(/[NH3+])[N-]C | 58.1 ± 0.7 |

| isomer | energy |
|---|---|
| COC(S)C(=O)ONO | 0.0 |
| CO[C@@H]1S[C@]1(O)ONO | 20.1 ± 0.6 |
| CO/C(S)=C(/O)ONO | 22.6 ± 0.6 |

| isomer | energy |
|---|---|
| CC(=O)C(Br)C(=O)O | 0.0 |
| O=C(O)/C=C(/O)CBr | 1.7 ± 0.6 |
| C=C(O)C(Br)C(=O)O | 7.8 ± 0.6 |
| O=C1CC(O)(O)C1Br | 23.9 ± 0.6 |
| C=C(O)C(Br)=C(O)O | 25.4 ± 0.6 |

| isomer | energy |
|---|---|
| CC(C)=CCOC=O | 0.0 |
| C=C(C)C(=O)COC | 18.7 ± 0.3 |
| C=C(C)C1COCO1 | 19.0 ± 0.3 |
| C=C(C)C(=C)OCO | 20.8 ± 0.3 |
| C=C(C)/C=C\OCO | 23.1 ± 0.3 |
| CC1(C)[C@@H]2OC[C@H]1O2 | 28.4 ± 0.3 |